Computed reactions, easiest found (gas phase, no zero-point energy; reactants and products apart; closed-shell steps only)

**CCOC1NO1.NCC(=S)N=O**
1. CCOC1NO1.N/C=C(/S)N=O; activation energy 36.2 ± 0.8 kcal/mol   ΔE = -15.3 ± 0.9 kcal/mol

---

**N=CCC(O)C=O**
1. C=CN.O=CC=O; activation energy 33.4 ± 0.5 kcal/mol   ΔE = 25.4 ± 0.5 kcal/mol
2. O[C@@H]1C=CN[C@@H]1O; activation energy 40.5 ± 0.5 kcal/mol   ΔE = -1.4 ± 0.5 kcal/mol
3. O[C@@H]1C=CN[C@H]1O; activation energy 44.1 ± 0.6 kcal/mol   ΔE = -1.6 ± 0.5 kcal/mol
4. O[C@@H]1CC=N[C@H]1O; activation energy 47.3 ± 0.5 kcal/mol   ΔE = -5.0 ± 0.5 kcal/mol
5. N=CC[C@@H]1O[C@@H]1O; activation energy 55.1 ± 0.5 kcal/mol   ΔE = 18.1 ± 0.5 kcal/mol
6. N/C=C\C(O)C=O; activation energy 63.3 ± 0.5 kcal/mol   ΔE = 2.0 ± 0.5 kcal/mol
7. N/C=C/C(O)C=O; activation energy 67.8 ± 0.5 kcal/mol   ΔE = 2.8 ± 0.5 kcal/mol
8. CC=N.O=CC=O; activation energy 99.6 ± 0.5 kcal/mol   ΔE = 22.4 ± 0.5 kcal/mol

---

**N#C[C-]1[S+]2OC12F**
1. N#CC(=S)C(=O)F; activation energy 20.6 ± 2.1 kcal/mol   ΔE = -34.5 ± 0.5 kcal/mol

---

**C=C(CC(=N)C=N)SC**
1. C=C(C)SC.N#CC=N; activation energy 39.4 ± 0.6 kcal/mol   ΔE = 12.2 ± 0.6 kcal/mol
2. C=C(CC(N)=C=N)SC; activation energy 64.3 ± 0.6 kcal/mol   ΔE = 16.9 ± 0.6 kcal/mol
3. CSC1(C)CC(=N)C1=N; activation energy 69.0 ± 2.1 kcal/mol   ΔE = 1.1 ± 0.6 kcal/mol
4. CSC1CN=C(C=N)C1; activation energy 88.1 ± 0.6 kcal/mol   ΔE = -13.5 ± 0.6 kcal/mol

---

**N=C(O)C#[N+][S-].O=C1CONO1**
1. N/C(O)=C(/N=S)N1OCC(=O)O1; activation energy 31.4 ± 0.9 kcal/mol   ΔE = -21.4 ± 0.8 kcal/mol
2. O=C(CONO)/N=C(/O)C#[N+][S-]; activation energy 40.9 ± 0.9 kcal/mol   ΔE = -1.5 ± 0.8 kcal/mol
3. O/C(C#[N+][S-])=N/C1(O)CONO1; activation energy 48.8 ± 0.9 kcal/mol   ΔE = -3.2 ± 0.8 kcal/mol

---

**C#CN1C[C@@H]2C[C@@H]2S1**
1. C#CN=S=CCC=C; activation energy 52.0 ± 0.7 kcal/mol   ΔE = 18.4 ± 0.6 kcal/mol
2. C#CN=C.C=CC=S; activation energy 56.9 ± 2.1 kcal/mol   ΔE = 16.9 ± 0.6 kcal/mol
3. C=C=NCC1CC1=S; activation energy 82.7 ± 2.1 kcal/mol   ΔE = -2.6 ± 0.6 kcal/mol
4. C#CN1CC=CCS1; activation energy 90.3 ± 0.6 kcal/mol   ΔE = -8.9 ± 0.6 kcal/mol

---

**OC(=S)OC1=NCC(F)OC1**
1. O=C1COC(F)CN1.O=C=S; activation energy 4.2 ± 0.8 kcal/mol   ΔE = -26.5 ± 0.8 kcal/mol
2. O=C(S)OC1=NCC(F)OC1; activation energy 34.2 ± 0.8 kcal/mol   ΔE = -4.5 ± 0.8 kcal/mol
3. F.OC(=S)OC1=NC=COC1; activation energy 57.2 ± 0.8 kcal/mol   ΔE = 18.2 ± 0.8 kcal/mol
4. FC1CN=C=CO1.O=C(O)S; activation energy 69.5 ± 0.8 kcal/mol   ΔE = 56.8 ± 0.8 kcal/mol

---

**C=C(C)/C(=C/NS)CC**
1. CCC1=C(C)CC1NS; activation energy 37.0 ± 0.6 kcal/mol   ΔE = 7.5 ± 0.7 kcal/mol
2. C=C(C)/C(C=N)=C/C.S; activation energy 46.2 ± 2.1 kcal/mol   ΔE = 8.2 ± 0.6 kcal/mol
3. C.C=C(C)C(=C)/C=N/S; activation energy 70.3 ± 0.6 kcal/mol   ΔE = 15.8 ± 0.7 kcal/mol
4. C=C(C)C1(CNS)CC1; activation energy 83.2 ± 2.1 kcal/mol   ΔE = 12.2 ± 0.6 kcal/mol

---

**CC1=C(C(Br)=C=O)C(P)C1**
1. C=C(C)/C(=C/P)C(Br)=C=O; activation energy 33.0 ± 0.7 kcal/mol   ΔE = -4.7 ± 0.7 kcal/mol
2. C=C1CC(P)/C1=C(\Br)C=O; activation energy 36.2 ± 0.7 kcal/mol   ΔE = -5.3 ± 0.7 kcal/mol
3. C=C(C)/C(=C\P)C(Br)=C=O; activation energy 39.0 ± 0.7 kcal/mol   ΔE = -4.9 ± 0.7 kcal/mol
4. Br.CC1=CC(P)C1=C=C=O; activation energy 60.1 ± 0.7 kcal/mol   ΔE = 25.2 ± 0.7 kcal/mol

---

**C[C@@H]1C(=N)OC[C@H]1N**
1. C/C=C(/N)OCC=N; activation energy 62.1 ± 0.6 kcal/mol   ΔE = 27.9 ± 0.6 kcal/mol
2. CC1=CCOC1=N.N; activation energy 66.1 ± 0.6 kcal/mol   ΔE = 9.5 ± 0.6 kcal/mol
3. C[C@H](C#N)[C@H](N)CO; activation energy 67.5 ± 0.6 kcal/mol   ΔE = 3.4 ± 0.6 kcal/mol
4. CC1C=COC1=N.N; activation energy 76.5 ± 0.6 kcal/mol   ΔE = 15.2 ± 0.6 kcal/mol
5. CC(=C=N)C(N)CO; activation energy 88.3 ± 0.6 kcal/mol   ΔE = 29.4 ± 0.6 kcal/mol
6. C=C(N)C(C)C(=N)O; activation energy 90.0 ± 0.6 kcal/mol   ΔE = 2.5 ± 0.6 kcal/mol
7. C[C@@H]1C(=N)N[C@@H]1CO; activation energy 93.3 ± 0.6 kcal/mol   ΔE = 18.2 ± 0.6 kcal/mol
8. CCC(=N)OCC=N; activation energy 102.6 ± 0.6 kcal/mol   ΔE = 15.8 ± 0.6 kcal/mol

---

**CC(O)C(C)(O)O**
1. CC(=O)C(C)O.O; activation energy 43.8 ± 0.3 kcal/mol   ΔE = 10.1 ± 0.3 kcal/mol
2. C/C(O)=C(\C)O.O; activation energy 68.7 ± 0.3 kcal/mol   ΔE = 20.2 ± 0.3 kcal/mol
3. C=C(O)C(C)O.O; activation energy 70.8 ± 0.3 kcal/mol   ΔE = 23.7 ± 0.3 kcal/mol
4. C=CC(C)(O)O.O; activation energy 72.5 ± 0.3 kcal/mol   ΔE = 19.8 ± 0.3 kcal/mol
5. C.CC(O)C(=O)O; activation energy 81.8 ± 0.3 kcal/mol   ΔE = 0.4 ± 0.3 kcal/mol

---

**C=C=C=C(O)C(C)=N**
1. C=C=CC(=O)C(C)=N; activation energy 53.0 ± 0.6 kcal/mol   ΔE = -11.6 ± 0.6 kcal/mol
2. CC1=C(O)C#CCN1; activation energy 61.9 ± 0.7 kcal/mol   ΔE = 35.4 ± 0.6 kcal/mol
3. CC#CC1(O)CC1=N; activation energy 78.7 ± 0.7 kcal/mol   ΔE = 26.8 ± 0.6 kcal/mol